[2,3] sigmatropic shift, calculated (gas phase, no zero-point energy; ±0.6 kcal/mol)

(barrier, reaction energy; kcal/mol)
CS(=O)CC=C=C[SiH3] → C=C/C(=C\[SiH3])OSC: 24.2, -11.0
CC=C=CCS(C)(=O)=O → C=C/C(=C/C)OS(C)=O: 46.0, -2.3
O=C(O)CC=C=CC[N+](=O)[O-] → C=C/C(=C/CC(=O)O)ON=O: 39.5, -14.2
O=[N+]([O-])CC=C=CCO → C=C/C(=C\CO)ON=O: 41.6, -11.8
C=CCC=C=CC[N+](=O)[O-] → C=CC/C=C(/C=C)ON=O: 40.2, -13.9
O=[N+]([O-])CC=C=CBr → C=C/C(=C\Br)ON=O: 40.1, -14.3